Isomers, calculated energies in kJ/mol (electronic energies, gas phase; best shapes found; ±3 kJ/mol)

C/C(=C/C(N)=O)c1cccs1 < CC1=CC(=O)NC12CC=CS2 < CC1=CC(=O)N[C@H]2C=CS[C@H]12 < C/C(=C/C(=N)O)c1cccs1 < CC1=C2SC=CC2OC(N)=C1
0, 12, 42, 49, 103